Calculated start, saddle point and product (electronic energies, gas phase; ±1.3 kcal/mol)

NO[C@@H]1C[C@@H]2CO[C@@H]21 → C=CCC(C=O)ON

Reactant (Å):
N 1.874 -0.322 2.070
O 0.498 -0.525 1.705
C 0.457 -0.734 0.323
C 0.745 0.434 -0.646
C -0.535 0.055 -1.437
C -1.738 0.884 -1.011
O -1.878 0.116 0.207
C -0.945 -0.879 -0.260
H 1.874 0.598 2.501
H 2.015 -0.980 2.831
H 1.055 -1.608 0.047
H 1.687 0.367 -1.182
H 0.663 1.411 -0.171
H -0.432 -0.258 -2.470
H -1.564 1.942 -0.813
H -2.617 0.760 -1.645
H -1.397 -1.865 -0.336

Transition state (Å), 35.2 kcal/mol above it:
N 2.180 -1.044 1.513
O 0.799 -0.678 1.631
C 0.227 -0.617 0.323
C 0.540 0.739 -0.424
C -0.329 0.761 -1.598
C -1.762 0.764 -1.325
O -2.165 -0.124 -0.211
C -1.228 -0.722 0.526
H 2.672 -0.293 1.984
H 2.267 -1.855 2.117
H 0.681 -1.408 -0.270
H 1.600 0.760 -0.663
H 0.315 1.532 0.291
H 0.025 0.384 -2.546
H -2.122 1.735 -0.981
H -2.362 0.443 -2.172
H -1.576 -0.985 1.516

Product (Å), at -23.6 kcal/mol:
N 2.233 -0.992 1.282
O 0.848 -0.871 1.636
C 0.078 -0.766 0.447
C 0.290 0.581 -0.247
C -0.392 0.654 -1.576
C -1.356 1.520 -1.880
O -2.228 -1.386 0.240
C -1.355 -0.891 0.907
H 2.690 -0.295 1.861
H 2.500 -1.892 1.668
H 0.311 -1.588 -0.232
H 1.368 0.697 -0.371
H -0.063 1.381 0.407
H -0.070 -0.064 -2.322
H -1.710 2.243 -1.158
H -1.818 1.524 -2.857
H -1.557 -0.462 1.904

Changing bonds at start, saddle and product (Å; atoms numbered as listed): C5-C8 1.56, 2.74, 3.08; C6-O7 1.45, 1.48, 3.70